Isomers by computed energy, eV (gas phase, no zero-point energy; best shapes found; ±0.03 eV)

C=C1N2CCN1C(C)S2 < C#CN1CCNSC1C < C=C=NCCNSC=C < C#CN(CC=N)C(C)S < C#CN(C=C)CCNS < C#C[NH+]([CH2-])C(C)SN=C
0.00, 0.90, 0.97, 1.10, 1.72, 4.66